Calculated relative energies of isomers, kcal/mol (gas phase, electronic energies; best shapes found; machine-learned potential)

isomer,energy
O=[N+]([O-])c1ccc[nH]1,0.0
O=NOc1ccc[nH]1,4.4 ± 0.6
[O-]/[N+](O)=C1\C=CC=N1,17.5 ± 0.6
N=C/C=C\C(=O)N=O,20.2 ± 2.1
[O-]N(O)C1=C=CC=[NH+]1,61.6 ± 0.6